Computed reactant, transition state and product (electronic energies, gas phase; ±0.7 kcal/mol)

CC1=C2CCC(C)P1CC2 → C=C1CCP=C1C.C=CC (retro-[4+2] cycloaddition)

25
reactant, positions in Å
C -1.110 -0.260 2.471
C -1.152 -0.664 1.026
C -0.214 -1.452 0.426
C 1.203 -1.131 0.774
C 1.401 0.173 -0.091
C 0.259 1.218 -0.099
C 0.510 2.257 -1.190
P -1.550 0.595 -0.234
C -1.335 -0.623 -1.605
C -0.488 -1.778 -1.026
H -0.705 0.744 2.619
H -2.120 -0.253 2.881
H -0.519 -0.959 3.061
H 1.946 -1.873 0.479
H 1.332 -0.905 1.830
H 1.588 -0.130 -1.124
H 2.312 0.672 0.249
H 0.263 1.735 0.866
H -0.254 3.035 -1.174
H 0.494 1.793 -2.178
H 1.483 2.734 -1.068
H -0.852 -0.140 -2.455
H -2.319 -0.950 -1.936
H 0.439 -1.913 -1.583
H -1.032 -2.720 -1.086

25
transition state, 28.3 kcal/mol above the reactant
C -0.961 -0.308 2.510
C -1.124 -0.648 1.059
C -0.203 -1.455 0.383
C 1.102 -1.515 0.836
C 1.544 0.600 0.143
C 0.460 1.468 -0.123
C 0.384 2.082 -1.510
P -1.661 0.567 -0.054
C -1.452 -0.539 -1.521
C -0.500 -1.666 -1.080
H -0.091 0.344 2.655
H -1.834 0.218 2.892
H -0.806 -1.202 3.114
H 1.865 -2.006 0.248
H 1.324 -1.383 1.885
H 2.127 0.239 -0.694
H 2.076 0.693 1.078
H 0.237 2.165 0.678
H -0.615 2.445 -1.755
H 0.678 1.356 -2.268
H 1.069 2.928 -1.585
H -1.075 0.022 -2.374
H -2.438 -0.911 -1.796
H 0.428 -1.644 -1.653
H -0.950 -2.646 -1.237

25
product, -3.2 kcal/mol relative to the reactant
C -1.342 0.055 2.570
C -1.258 -0.420 1.153
C -0.256 -1.402 0.749
C 0.734 -1.833 1.545
C 2.078 0.610 -1.254
C 1.277 1.509 -0.684
C 0.558 2.592 -1.421
P -2.254 0.129 -0.091
C -1.361 -0.851 -1.389
C -0.493 -1.885 -0.662
H -0.408 0.536 2.867
H -2.149 0.771 2.702
H -1.502 -0.785 3.246
H 1.458 -2.557 1.194
H 0.839 -1.477 2.560
H 2.262 0.621 -2.321
H 2.568 -0.153 -0.668
H 1.118 1.459 0.388
H -0.519 2.525 -1.256
H 0.751 2.534 -2.491
H 0.871 3.576 -1.070
H -0.744 -0.148 -1.954
H -2.061 -1.306 -2.089
H 0.447 -2.066 -1.181
H -1.030 -2.834 -0.613

Changing bonds at start, saddle and product (Å; atoms numbered as listed): C4–C5 1.58, 2.27, 3.95; C6–P8 1.92, 2.31, 3.84


S=C=C1N2CC12Br → C=C(Br)N=C=C=S

9
reactant, positions in Å
S -1.293 3.139 -1.370
C -0.663 1.829 -0.802
C -0.135 0.743 -0.338
N 0.797 0.247 0.667
C -0.013 -0.982 0.977
C 0.247 -0.637 -0.424
Br 1.244 -1.533 -1.729
H 0.594 -1.760 1.417
H -1.011 -0.845 1.372

9
transition state, 19.6 kcal/mol above the reactant
S -1.279 2.830 -1.802
C -0.539 1.789 -0.923
C 0.208 0.884 -0.339
N 1.088 0.549 0.647
C -0.232 -1.145 0.901
C 0.513 -0.529 -0.158
Br 1.533 -1.532 -1.401
H 0.128 -2.053 1.363
H -1.101 -0.637 1.285

9
product, -23.9 kcal/mol relative to the reactant
S -1.697 3.421 -0.802
C -0.638 2.275 -0.607
C 0.145 1.281 -0.439
N 1.091 0.469 -0.311
C -0.232 -1.342 0.637
C 0.809 -0.883 -0.060
Br 2.151 -2.032 -0.709
H -0.340 -2.391 0.855
H -0.968 -0.642 1.009

Changing bonds at start, saddle and product (Å; atoms numbered as listed): C3–C6 1.43, 1.46, 2.30; N4–C5 1.50, 2.16, 2.43


BC1=NNS1 → N=NC1=[S+][BH2-]1 ([1,4] shift of a group)

8
reactant, positions in Å
B 0.254 0.623 1.542
C -0.004 -0.023 0.202
N 0.368 0.360 -1.022
N -0.076 -0.738 -1.690
S -0.841 -1.476 -0.338
H -0.157 0.116 2.536
H 0.857 1.644 1.564
H -0.503 -0.613 -2.597

8
transition state, 24.4 kcal/mol above the reactant
B 0.233 0.575 1.526
C -0.153 -0.076 0.195
N 0.233 0.324 -1.026
N 0.122 -0.718 -1.788
S -1.174 -1.430 -0.017
H 0.143 -0.065 2.520
H 0.603 1.702 1.533
H -0.108 -0.422 -2.746

8
product, -0.3 kcal/mol relative to the reactant
B -0.040 0.312 1.510
C -0.311 -0.099 0.039
N 0.031 0.154 -1.224
N 0.725 -0.574 -1.953
S -1.634 -0.828 0.683
H 0.712 -0.371 2.126
H -0.391 1.388 1.868
H 0.804 -0.089 -2.854

Changing bonds at start, saddle and product (Å; atoms numbered as listed): N4–S5 1.72, 2.31, 3.55; B1–S5 3.02, 2.90, 2.13